Lowest calculated barriers found (gas phase, electronic energies; relative to separate molecules; ±0.8 kcal/mol)

Start: C=C(C)C=N.C=C/C=C/OC

| product | barrier (kcal/mol) | reaction energy (kcal/mol) |
|---|---|---|
| CO[C@@H]1C=CC[C@@](C)(C=N)C1 | 24.9 | -34.5 |
| CO[C@@H]1C=CC[C@](C)(C=N)C1 | 25.4 | -34.2 |
| C=C(C=N)CC(C)/C=C/OC | 41.0 | -19.3 |
| C=C(C)C(N)CC=C=COC | 50.0 | 1.5 |